Computed reactions, easiest found (gas phase, electronic energies; products apart; machine-learned potential, ±0.7 kcal/mol)

CC[C@](O)(F)S[C@@](C)(F)Cl

| product | reaction energy (kcal/mol) | barrier (kcal/mol) | kind |
|---|---|---|---|
| CC(F)(S)Cl.CCC(=O)F | 0.9 | 43.4 |  |
| CCC(=O)SC(C)(F)Cl.F | 1.3 | 48.7 | loss of hydrogen fluoride |
| C=C(F)SC(O)(F)CC.Cl | 18.5 | 50.1 | loss of hydrogen chloride |
| C/C=C(\O)F.CC(F)(S)Cl | 25.3 | 56.1 |  |
| C/C=C(\O)SC(C)(F)Cl.F | 16.6 | 59.5 | loss of hydrogen fluoride |
| C=C(Cl)SC(O)(F)CC.F | 14.8 | 67.8 | loss of hydrogen fluoride |